Calculated relative energies of isomers, kJ/mol (gas phase, no zero-point energy; best shapes found; ±2 kJ/mol)

| isomer | energy |
|---|---|
| CP[C@@]1(N)NCS[C@@H]1Cl | 0 |
| C/P=C(\N)C(Cl)SCN | 33 |
| CPC(=N)C(Cl)SCN | 44 |
| C=N[C@](N)(PC)[C@H](S)Cl | 58 |

| isomer | energy |
|---|---|
| CN(C)[SiH](C)C | 0 |
| CC[SiH2]N(C)C | 56 |
| C[SiH2]CN(C)C | 124 |
| C[SiH-]C[NH+](C)C | 323 |

| isomer | energy |
|---|---|
| CC(C)=C(Cl)C(=N)Cl | 0 |
| CC(C)(Cl)C(Cl)=C=N | 55 |
| CC(C)(Cl)C1(Cl)C=N1 | 103 |

| isomer | energy |
|---|---|
| NC1C=CCN=C1 | 0 |
| N[C@@H]1[C@H]2CC=N[C@@H]12 | 29 |
| C1=NCC[C@@H]2N[C@H]12 | 46 |
| NC1=CN2CC2C1 | 63 |
| C=NC/C=C\C=N | 79 |
| C=CC/N=C\C=N | 87 |

| isomer | energy |
|---|---|
| CC1(C)OC=CC(=S)C1F | 0 |
| CC1(C)S/C(=C/C=O)C1F | 30 |
| CC1(C)OC=CC(S)=C1F | 31 |
| C=C(C)C(F)C(=S)/C=C\O | 53 |
| C=C(C)C(F)C(=S)CC=O | 70 |
| C=C(C)O/C=C\C(S)=C/F | 133 |
| CC1(C)OC=C=C(S)C1F | 195 |

| isomer | energy |
|---|---|
| CC1(C)BCC=NC1 | 0 |
| B=C/C=N\CC(C)C | 138 |
| C=BC(C)(C)CN=C | 148 |

| isomer | energy |
|---|---|
| CNN(C(=O)O)[SiH](C)F | 0 |
| C[SiH](F)NNCC(=O)O | 27 |
| C[SiH](F)N1NCC1(O)O | 151 |

| isomer | energy |
|---|---|
| FC(F)=C=CS | 0 |
| FC=C=C(F)S | 20 |
| FC#CC(F)S | 78 |
| F[C]/C(F)=C\S | 143 |
| F[C]/C(S)=C\F | 165 |

| isomer | energy |
|---|---|
| C=C/C=N/NCC(C)(C)O | 0 |
| C=C/C=N\NCC(C)(C)O | 8 |
| C=CCN1NCC(C)(C)O1 | 132 |
| C=CCN(O)NCC(=C)C | 190 |

| isomer | energy |
|---|---|
| CCC(Br)=C=CSN | 0 |
| CC/C(Br)=C/[CH-][S+]=N | 4 |
| CC(Br)C=C=CSN | 5 |